Lowest calculated barriers found (gas phase, no zero-point energy; relative to separate molecules; products apart, ions in contact; closed-shell steps only; machine-learned potential)

**C=CC[C@@H](O)[C@H](C)P**
  C=CC.CC(P)C=O   barrier 45 ± 1 kcal/mol, reaction energy +12 ± 1 kcal/mol  (loss of propene)
  C[C@@H]1P[C@@H](C)C[C@H]1O   barrier 51 ± 1 kcal/mol, reaction energy -21 ± 1 kcal/mol
  C[C@@H]1PCCC[C@H]1O   barrier 53 ± 1 kcal/mol, reaction energy -24 ± 1 kcal/mol
  C[C@@H]1C[C@H]([C@H](C)P)O1   barrier 68 ± 1 kcal/mol, reaction energy +4 ± 1 kcal/mol
  C=CC/C=C(/C)P.O   barrier 72 ± 1 kcal/mol, reaction energy +13 ± 1 kcal/mol  (loss of water)
  C[C@H](P)[C@H]1CCCO1   barrier 77 ± 1 kcal/mol, reaction energy -9 ± 1 kcal/mol
  C=CCC=O.CCP   barrier 92 ± 1 kcal/mol, reaction energy +16 ± 1 kcal/mol

**NC(S)/C=N/CO**
  [NH3+]C([S-])/C=N/CO   barrier 27 ± 1 kcal/mol, reaction energy +15 ± 1 kcal/mol  ([1,3] hydrogen shift)
  N=C/C=N/CO.S   barrier 41 ± 1 kcal/mol, reaction energy +16 ± 1 kcal/mol  (loss of hydrogen sulfide)
  C=O.N=CC(N)S   barrier 50 ± 1 kcal/mol, reaction energy +19 ± 1 kcal/mol  (loss of formaldehyde)

**CC/C(CN)=C(\F)Br**
  C=C(CC)C(N)(F)Br   barrier 74 ± 1 kcal/mol, reaction energy -11 ± 1 kcal/mol  ([1,3] shift of a group)
  CC[C@@]1([C@@H](F)Br)CN1   barrier 79 ± 1 kcal/mol, reaction energy +6 ± 1 kcal/mol
  C=N.CC/C=C(\F)Br   barrier 90 ± 1 kcal/mol, reaction energy +23 ± 1 kcal/mol
  CC/C(F)=C(/Br)CN   barrier 99 ± 1 kcal/mol, reaction energy -4 ± 1 kcal/mol

**CCN([C@@H](C)Br)[C@@H](C)NO**
  C/C=N/O.CCNC(C)Br   barrier 57 ± 1 kcal/mol, reaction energy +4 ± 1 kcal/mol
  C/C=N\O.CCNC(C)Br   barrier 60 ± 1 kcal/mol, reaction energy +5 ± 1 kcal/mol
  CCN(C(C)=N)C(C)Br.O   barrier 64 ± 1 kcal/mol, reaction energy -36 ± 1 kcal/mol  (loss of water)
  C/C=N\C(C)NO.CCBr   barrier 74 ± 1 kcal/mol, reaction energy +21 ± 1 kcal/mol
  C=C.C[C@@H](NO)N[C@@H](C)Br   barrier 82 ± 1 kcal/mol, reaction energy +20 ± 1 kcal/mol  (loss of ethylene)

**OC/C=C1/C=CC(Cl)S1**
  OCC=C=CC(Cl)C=S   barrier 60 ± 1 kcal/mol, reaction energy +38 ± 1 kcal/mol
  C=C=C1C=CC(Cl)S1.O   barrier 76 ± 1 kcal/mol, reaction energy +25 ± 1 kcal/mol  (loss of water)
  Cl[C@@H]1C=C[C@@H]([C@H]2CO2)S1   barrier 78 ± 1 kcal/mol, reaction energy +16 ± 1 kcal/mol
  OCCc1ccc(Cl)s1   barrier 79 ± 1 kcal/mol, reaction energy -13 ± 1 kcal/mol  ([1,5] hydrogen shift)
  O/C=C/C1=CCC(Cl)S1   barrier 88 ± 1 kcal/mol, reaction energy -3 ± 1 kcal/mol  ([1,5] hydrogen shift)

**CC(=S)CON**
  C=C(C)[S-].[NH2+]=O   barrier 27 ± 1 kcal/mol, reaction energy +25 ± 1 kcal/mol  (dissociation)
  CC1(S)CON1   barrier 38 ± 1 kcal/mol, reaction energy +7 ± 1 kcal/mol
  C/C(S)=C\ON   barrier 56 ± 1 kcal/mol, reaction energy +2 ± 1 kcal/mol  ([1,3] hydrogen shift)

**N=C(S)C(N)Cl.N=CC1(O)CC1**
  N[C@H](Cl)C(=S)N[C@H](N)C1(O)CC1   barrier 13 ± 1 kcal/mol, reaction energy -27 ± 1 kcal/mol  (addition)

**FCF.N=C(Br)OCO**
  F.OCO/C(Br)=N/CF   barrier 81 ± 1 kcal/mol, reaction energy +1 ± 1 kcal/mol

**C=CN1COC=C(C)C1=S**
  CC1=COC[N+]2=C1SC[CH-]2   barrier 37 ± 1 kcal/mol, reaction energy +30 ± 1 kcal/mol  (ring closure (ring of 5))
  C=C[N+]1=COCC(C)=C1[S-]   barrier 66 ± 1 kcal/mol, reaction energy +28 ± 1 kcal/mol  (hydrogen shift)
  C#C.CC1=COCN=C1S   barrier 72 ± 1 kcal/mol, reaction energy +47 ± 1 kcal/mol  (loss of acetylene)
  C=C1C(=S)N2CO[C@@H]1[C@H]2C   barrier 75 ± 1 kcal/mol, reaction energy +14 ± 1 kcal/mol
  C=C=[N+]1COCC(C)=C1[S-]   barrier 86 ± 2 kcal/mol, reaction energy +53 ± 1 kcal/mol  ([1,5] hydrogen shift)

**C[C@@]1(ON)C[C@]1(N)S**
  C[C@@]1(ON)C[C@]1([NH3+])[S-]   barrier 38 ± 1 kcal/mol, reaction energy +24 ± 1 kcal/mol  ([1,3] hydrogen shift)
  CC(C)(ON)C(N)=S   barrier 53 ± 1 kcal/mol, reaction energy -29 ± 1 kcal/mol
  CC1(ON)CC1=N.S   barrier 60 ± 1 kcal/mol, reaction energy +32 ± 1 kcal/mol  (loss of hydrogen sulfide)

**C[C@@H](CF)[C@H](S)Cl**
  CC(C=S)CF.Cl   barrier 43 ± 1 kcal/mol, reaction energy +15 ± 1 kcal/mol  (loss of hydrogen chloride)
  CCCF.S=CCl   barrier 83 ± 1 kcal/mol, reaction energy +21 ± 1 kcal/mol

**ClC1=C=NOCCO1**
  N#CC1(Cl)OCCO1   barrier 6 ± 2 kcal/mol, reaction energy -81 ± 1 kcal/mol  ([1,3] shift of a group)
  O=NC1=C(Cl)OCC1   barrier 52 ± 1 kcal/mol, reaction energy -40 ± 1 kcal/mol  ([1,3] shift of a group)